Calculated relative energies of isomers, kcal/mol (gas phase, no zero-point energy; best shapes found; machine-learned potential, ±0.6 kcal/mol)

isomer,energy
CCN1CC1(C)C,0.0
CC(C)(C)N1CC1,1.8
CC(C)(C)[NH+]1[CH-]C1,49.3

---

isomer,energy
CC1CN(CC#N)[Si]1(C)C,0.0
C[Si](C)(C)CC/N=C/C#N,8.5
C[Si](C)(C)C1CN1CC#N,22.2

---

isomer,energy
C=NCC(F)(F)F,0.0
FCCN=C(F)F,6.0
FC(F)(F)N1CC1,8.4
FN1CCC1(F)F,51.7
C=[N+](CF)[C-](F)F,58.8

---

isomer,energy
C=C(C)C(N)C(=O)/C=C(\C)O,0.0
C=C(O)C(C(=O)C=N)C(C)C,2.6
C=C(O)[C@H]1C(=O)[C@H](N)C1(C)C,5.5
C/C(O)=C\C(C)(C)C(N)=C=O,15.6
CC(C)([C@@H](N)C=O)[C@H]1CC1=O,25.3

---

isomer,energy
NC(=O)N1CC1c1cccs1,0.0
NC1=NCC=C2SC=CC2O1,16.0
N=C(O)N1CC1c1cccs1,16.1
N=C([O-])[NH+]1CC1c1cccs1,25.7
N=C1O[C@]2(CC=CS2)[C@H]2CN12,28.9

---

isomer,energy
C=NC(Cl)CC(C)=O,0.0
CC(=O)CC/C=N/Cl,13.9
CC(=O)CN1CC1Cl,19.8
CC(=O)/C=C\CNCl,25.7
CC(=O)CC1CN1Cl,34.9
C=C(O)CC1CN1Cl,45.7
C/C(O)=C\C1CN1Cl,45.9